Lowest calculated barriers found (gas phase, no zero-point energy; products apart; closed-shell steps only)

{"reactant": "CCC#C[C@@H](C)[Si@@](N)(O)CC", "reactions_kcal_mol": [{"product": "CC=C=CCC.CC[Si](N)=O", "barrier": 42.1, "reaction_energy": 36.7, "error": 0.8}, {"product": "CC=C=CCC.CC[Si](=N)O", "barrier": 55.1, "reaction_energy": 50.8, "error": 0.8}, {"product": "CC.CCC#CC(C)[Si](N)=O", "barrier": 63.3, "reaction_energy": 34.1, "error": 0.8, "type": "loss of ethane"}, {"product": "CC.CCC#CC(C)[Si](=N)O", "barrier": 77.6, "reaction_energy": 50.0, "error": 0.8, "type": "loss of ethane"}, {"product": "C#C[C@@H](C)[Si@@](N)(O)CC.C=C", "barrier": 114.1, "reaction_energy": 28.8, "error": 0.8, "type": "loss of ethylene"}]}

---

{"reactant": "C#CC/N=C(/CCC(=O)O)OC", "reactions_kcal_mol": [{"product": "CO/C(CCC(=O)O)=N\\C1C=C1", "barrier": 69.0, "reaction_energy": 16.2, "error": 0.8}, {"product": "C#CC/N=C(/CC)OC.O=C=O", "barrier": 74.8, "reaction_energy": -3.9, "error": 0.8, "type": "loss of carbon dioxide"}, {"product": "C#CC/N=C(/CC=C(O)O)OC", "barrier": 80.0, "reaction_energy": 22.4, "error": 0.8, "type": "[1,3] hydrogen shift"}]}

---

{"reactant": "CC/N=C(\\N)CC[SiH3]", "reactions_kcal_mol": [{"product": "CC/N=C1/CC[SiH2]N1.[H][H]", "barrier": 54.8, "reaction_energy": -3.4, "error": 0.6, "type": "loss of hydrogen"}, {"product": "CCN/C(N)=C/C[SiH3]", "barrier": 63.3, "reaction_energy": 7.7, "error": 0.6, "type": "[1,3] hydrogen shift"}, {"product": "CCN/C(N)=C\\C[SiH3]", "barrier": 64.4, "reaction_energy": 9.4, "error": 0.6, "type": "[1,3] hydrogen shift"}, {"product": "C.C=NC(=N)CC[SiH3]", "barrier": 66.7, "reaction_energy": 24.0, "error": 0.6, "type": "loss of methane"}, {"product": "CC/N=C(/CC)N[SiH3]", "barrier": 70.7, "reaction_energy": -12.8, "error": 0.6}, {"product": "CCN=C=CC[SiH3].N", "barrier": 77.6, "reaction_energy": 33.3, "error": 0.6, "type": "loss of ammonia"}]}

---

{"reactant": "C#CC(F)SC", "reactions_kcal_mol": [{"product": "C=C=CF.C=S", "barrier": 45.4, "reaction_energy": 27.6, "error": 0.4}, {"product": "CSC=C=CF", "barrier": 59.6, "reaction_energy": -2.7, "error": 0.4, "type": "[1,3] shift of a group"}, {"product": "CSC1C=C1F", "barrier": 66.8, "reaction_energy": 21.4, "error": 0.4}, {"product": "CSC1(F)C=C1", "barrier": 80.7, "reaction_energy": 11.2, "error": 0.4}]}

---

{"reactant": "CCC(O)(S)CN", "reactions_kcal_mol": [{"product": "CCC(=S)CN.O", "barrier": 35.3, "reaction_energy": 13.5, "error": 0.5, "type": "loss of water"}, {"product": "CCC(=O)CN.S", "barrier": 45.6, "reaction_energy": 10.8, "error": 0.5, "type": "loss of hydrogen sulfide"}, {"product": "C/C=C(/S)CN.O", "barrier": 72.3, "reaction_energy": 17.7, "error": 0.5, "type": "loss of water"}, {"product": "CC.NCC(O)=S", "barrier": 73.2, "reaction_energy": 10.9, "error": 0.5, "type": "loss of ethane"}]}

---

{"reactant": "CC(C)C(=C=O)CN", "reactions_kcal_mol": [{"product": "C=C(C(N)=O)C(C)C", "barrier": 41.2, "reaction_energy": -24.0, "error": 0.6, "type": "[1,3] shift of a group"}, {"product": "C=N.CC(C)C#CO", "barrier": 53.1, "reaction_energy": 52.2, "error": 0.6}, {"product": "C/C=C(/CN)C(C)=O", "barrier": 84.1, "reaction_energy": -6.7, "error": 0.6, "type": "[1,3] shift of a group"}, {"product": "CC1CC(O)=C1CN", "barrier": 86.8, "reaction_energy": 7.2, "error": 0.6}, {"product": "C=CC.NCC=C=O", "barrier": 89.6, "reaction_energy": 25.0, "error": 0.6, "type": "loss of propene"}]}

---

{"reactant": "C[C@@]1(CC#N)NC[SiH2][C@@]1(N)O", "reactions_kcal_mol": [{"product": "CC1(CC#N)NC[SiH2]C1=O.N", "barrier": 39.0, "reaction_energy": 8.9, "error": 0.8, "type": "loss of ammonia"}, {"product": "C[C@]12CC(=N)N[C@@]1(O)[SiH2]CN2", "barrier": 70.1, "reaction_energy": -7.1, "error": 0.8}, {"product": "C[C@]12CC(=N)O[C@]1(N)[SiH2]CN2", "barrier": 71.1, "reaction_energy": 6.7, "error": 0.8}, {"product": "C=C(CC#N)C(N)(O)[SiH2]CN", "barrier": 73.2, "reaction_energy": 10.1, "error": 0.8}, {"product": "C[C@@]12CC(=N)N1C[SiH2][C@@]2(N)O", "barrier": 94.6, "reaction_energy": 11.8, "error": 0.8}, {"product": "C[C@@]1(C=C=N)NC[SiH2][C@@]1(N)O", "barrier": 94.7, "reaction_energy": 25.2, "error": 0.8}]}

---

{"reactant": "COC/C(OC)=C(/C)O", "reactions_kcal_mol": [{"product": "C=C(OC)C(C)O.C=O", "barrier": 50.9, "reaction_energy": 8.5, "error": 0.4, "type": "loss of formaldehyde"}]}